Computed reactions, easiest found (gas phase, no zero-point energy; products apart; closed-shell steps only; from a machine-learned potential, ±0.6 kcal/mol)

product, reaction energy, barrier (kcal/mol)

CO[C@@H](N)[C@H]1SCC[C@@H]1O
CO.N=C[C@H]1SCC[C@@H]1O	18.8	59.7
COC(N)CSCCC=O	14.5	90.3
CCS[C@@H](C=O)[C@H](N)OC	13.9	94.7

* * *

CO[C@@](F)(Cl)[C@H](O)CO
CO/C(F)=C(/O)CO.Cl	24.2	42.7
COC(Cl)C(=O)CO.F	8.4	60.5
CCl.O=C(F)C(O)CO	-4.4	71.6
CF.O=C(Cl)C(O)CO	8.2	74.0
C=C(O)C(F)(Cl)OC.O	11.6	75.3
COC(F)(Cl)CC(O)O	-7.6	102.7
C=O.COC(F)(Cl)CO	21.4	103.3
CO.COC(F)(Cl)C=O	24.3	107.2

* * *

C[C@@H]1ON[C@]1(C)C#CO
CC(=C=C=O)C(C)ON	-22.9	34.9
C=CONC(C)=C=CO	-7.9	47.9
C[C@@H]1ON[C@]1(C)C=C=O	-30.1	62.9

* * *

C=CCC/C(Br)=N/O
C=CCN(O)C(=C)Br	20.5	49.0
C=CCC/C(Br)=[NH+]/[O-]	15.1	57.7
Br.C=CCC=C=NO	37.6	63.9
ONC1(Br)CC=CC1	-7.5	68.2
ON1CCCC=C1Br	-2.1	70.0